Lowest calculated barriers found (gas phase, no zero-point energy; relative to separate molecules; products apart, ions in contact; closed-shell steps only)

**CC(F)N(S)NP**
- CC(F)N([S-])[NH2+]P: Ea = 35.6 ± 0.5 kcal/mol; ΔE 25.7 ± 0.5 kcal/mol
- CC(F)/N=[NH+]\[PH-].S: Ea = 41.6 ± 0.5 kcal/mol; ΔE 13.6 ± 0.5 kcal/mol
- CC(F)[N-]S.[NH+]#[PH2]: Ea = 46.6 ± 2.1 kcal/mol; ΔE 43.8 ± 2.1 kcal/mol
- CC(F)[NH+]([S-])NP: Ea = 50.6 ± 0.5 kcal/mol; ΔE 14.5 ± 0.5 kcal/mol
- CC(F)[NH+](S)N[PH-]: Ea = 52.1 ± 0.5 kcal/mol; ΔE 50.3 ± 0.5 kcal/mol
- C/C(F)=N/NP.S: Ea = 75.0 ± 0.5 kcal/mol; ΔE -2.1 ± 0.5 kcal/mol

**CC(=C=O)C(C)=C=NCCN**
- C=C(C#[N+]CCN)/C(C)=C/[O-]: Ea = 52.8 ± 2.1 kcal/mol; ΔE 24.4 ± 0.8 kcal/mol
- CC(=C=O)C(C)C#[N+][CH-]CN: Ea = 65.6 ± 0.8 kcal/mol; ΔE 22.7 ± 0.8 kcal/mol
- C/C(C=O)=C(\C)C1=NC1CN: Ea = 66.5 ± 0.8 kcal/mol; ΔE 2.3 ± 0.8 kcal/mol

**BN/C=C(\C)C(C)C**
- BNC[C@@]1(C)C[C@H]1C: Ea = 86.5 ± 2.1 kcal/mol; ΔE 10.3 ± 0.6 kcal/mol

**CCCC(Cl)(Cl)CO**
- CC/C=C(\Cl)CO.Cl: Ea = 48.8 ± 0.6 kcal/mol; ΔE 17.9 ± 0.6 kcal/mol
- CC/C=C(/Cl)CO.Cl: Ea = 50.6 ± 0.6 kcal/mol; ΔE 19.5 ± 0.6 kcal/mol
- CCC/C(Cl)=C/O.Cl: Ea = 55.4 ± 0.7 kcal/mol; ΔE 12.8 ± 0.6 kcal/mol
- CCC/C(Cl)=C\O.Cl: Ea = 59.2 ± 0.6 kcal/mol; ΔE 17.0 ± 0.6 kcal/mol
- CCC(Cl)(CO)CCl: Ea = 85.0 ± 0.6 kcal/mol; ΔE -0.9 ± 0.6 kcal/mol
- CCCC(Cl)(Cl)C=O.[H][H]: Ea = 95.3 ± 0.6 kcal/mol; ΔE 29.2 ± 0.6 kcal/mol
- C=O.CCCC(Cl)Cl: Ea = 99.6 ± 0.6 kcal/mol; ΔE 22.8 ± 0.6 kcal/mol
- CCCCC(O)(Cl)Cl: Ea = 116.8 ± 0.6 kcal/mol; ΔE -2.9 ± 0.6 kcal/mol

**C=CC(=O)[C@@H]1CO[C@H]1C**
- C=CC(=O)C=C.CC=O: Ea = 43.0 ± 0.4 kcal/mol; ΔE 5.5 ± 0.4 kcal/mol
- C=CC(=O)/C=C/C.C=O: Ea = 48.7 ± 0.4 kcal/mol; ΔE 10.2 ± 0.4 kcal/mol
- C=CC(=O)C(C=C)CO: Ea = 63.3 ± 0.4 kcal/mol; ΔE -6.6 ± 0.4 kcal/mol
- C=C/C(O)=C1\COC1C: Ea = 69.7 ± 0.4 kcal/mol; ΔE 10.8 ± 0.4 kcal/mol
- C=C=C(O)[C@@H]1CO[C@H]1C: Ea = 71.5 ± 0.4 kcal/mol; ΔE 24.7 ± 0.4 kcal/mol

**C=C1N(N)P1C.N[C@@]1(Cl)O[C@H]1F**
- CC1=[P+](C)N1[NH-].N[C@@]1(Cl)O[C@H]1F: Ea = 33.2 ± 0.8 kcal/mol; ΔE 10.0 ± 0.8 kcal/mol

**[BH3-]OC(=[OH+])CC(=O)O**
- BO[C@@]1(O)C[C@H](O)O1: Ea = 40.4 ± 0.6 kcal/mol; ΔE 2.7 ± 0.6 kcal/mol

**COC/C(C)=C(/OC)C(O)O**
- COC/C(C)=C(\C=O)OC.O: Ea = 47.7 ± 0.4 kcal/mol; ΔE 8.9 ± 0.4 kcal/mol
- CO/C=C(C)/C(=C\O)OC.O: Ea = 74.0 ± 0.5 kcal/mol; ΔE 15.9 ± 0.4 kcal/mol
- CO/C=C(C)/C(=C/O)OC.O: Ea = 79.3 ± 0.4 kcal/mol; ΔE 13.9 ± 0.4 kcal/mol
- C=C(COC)/C(=C\O)OC.O: Ea = 88.7 ± 0.5 kcal/mol; ΔE 14.6 ± 0.5 kcal/mol